Calculated reactions, lowest barriers found (gas phase, electronic energies; reactants and products apart; closed-shell steps only; machine-learned potential, ±0.6 kcal/mol)

Reactant: CCO/C=N/O.[O+]#C[C@]12[BH2-][C@H]1C2
Product: B[C@H]1C/C1=C(/O)[C@H](N=O)OCC
Barrier: 39 kcal/mol
Reaction energy: 6 kcal/mol

* * *

Reactant: CCOC(=S)C(C)(C)S
Product: CCOC1(S)SC1(C)C
Barrier: 34 kcal/mol
Reaction energy: 11 kcal/mol

Reactant: CCOC(=S)C(C)(C)S
Product: CCSC(=O)C(C)(C)S
Barrier: 50 kcal/mol
Reaction energy: -12 kcal/mol

Reactant: CCOC(=S)C(C)(C)S
Product: C=C.CC(C)(S)C(O)=S
Barrier: 66 kcal/mol
Reaction energy: 19 kcal/mol

Reactant: CCOC(=S)C(C)(C)S
Product: CC(C)=S.CCO[C]S
Barrier: 66 kcal/mol
Reaction energy: 64 kcal/mol

Reactant: CCOC(=S)C(C)(C)S
Product: CCOC(=S)C(C)CS
Barrier: 87 kcal/mol
Reaction energy: 2 kcal/mol

* * *

Reactant: N#Cc1ccc(C(Cc2ccc(Cl)cc2)C(=O)[O-])cc1
Product: C=C1C=CC(Cl)=CC1O/C([O-])=C/c1ccc(C#N)cc1
Barrier: 59 kcal/mol
Reaction energy: 46 kcal/mol